[4+2] cycloaddition, calculated reaction energy and barrier (electronic energies, gas phase; relative to separate molecules; machine-learned potential, ±4 kJ/mol)

reaction energy, barrier in kJ/mol
CC(C)=NC=S.Cl/C=C\C1CC1 | CC1(C)N=CS[C@@H](Cl)[C@H]1C1CC1 | -139 | 115
C=C=C(S)C=C.CNCC(=O)O | C=C1C(S)=CCOC1(O)CNC | -112 | 153
C=C(Cl)C(F)=S.N#CN/C=C/O | N#CN[C@@H]1SC(F)=C(Cl)C[C@H]1O | -159 | 36
C=NC(=N)Cl.ClC1=CCCO1 | ClC1=NC[C@@]2(Cl)OCC[C@H]2N1 | -203 | 91
C#CC=S.C=C(Br)C(O)F | O[C@@H](F)[C@@]1(Br)CC=C=CS1 | -94 | 91
N=C=NC(=O)N1OO1.O=C=C=NO | N=C1N=C(N2OO2)OC(=O)/C1=N/O | -241 | 18
C#CC(N)(N)S.C=C1C(=C)C1N | NC1C2=C1CC(C(N)(N)S)=CC2 | -215 | 108
N=CC(F)=C=O.O=c1oocc1Br | O=C1OO[C@@H]2NC=C(F)C(=O)[C@]12Br | -196 | 76
C#CC=S.C=C(Br)C(O)F | O[C@@H](F)[C@]1(Br)C=C=CSC1 | -106 | 93
BC(=C)C1=CC1.CC1=NN2CC12 | BC1=C2C[C@@H]2N2N3C[C@@H]3[C@@]2(C)C1 | -170 | 82